Loss of carbon dioxide, calculated reaction energy (gas phase, electronic energies; products apart; closed-shell steps only; ±3 kJ/mol)

(reaction energy; kJ/mol)
- O=C(O)CC1=NNCC1 → C=C1CCNN1.O=C=O: +37
- O=C(O)C1=NNCC1 → C1=NNCC1.O=C=O: -7
- C/N=C/C=C(\C)C(=O)O → C/C=C\C=N\C.O=C=O: -9
- O=C(O)CC1=NNCC1 → CC1=NNCC1.O=C=O: -24
- CCC(C)(C(=N)N)C(=O)O → CCC(C)C(=N)N.O=C=O: -22
- CCSN(C)CC(=O)O → CCSN(C)C.O=C=O: -20